Lowest calculated barriers found (gas phase, electronic energies; reactants and products apart; closed-shell steps only)

reaction, reaction energy, barrier (kcal/mol)
CS[C@@](F)([C@@H](N)O)C(O)(Cl)Cl >> CSC(F)(C=O)C(O)(Cl)Cl.N  18 ± 1  36 ± 1
CS[C@@](F)([C@@H](N)O)C(O)(Cl)Cl >> CS[C@](F)(C(=O)Cl)[C@@H](N)O.Cl  2 ± 1  44 ± 1
CS[C@@](F)([C@@H](N)O)C(O)(Cl)Cl >> CSC(F)(C=N)C(O)(Cl)Cl.O  16 ± 1  60 ± 1
C=CC[SiH2]C.CN=C=C(F)Cl >> C=N/C(CCC[SiH2]C)=C(/F)Cl  -41 ± 1  19 ± 1
C=CC[SiH2]C.CN=C=C(F)Cl >> C[SiH2]/C=C/CN(C)/C=C(/F)Cl  -30 ± 1  30 ± 1
C=CC[SiH2]C.CN=C=C(F)Cl >> C=CC[Si@@H](C)[C@](F)(Cl)/C=N/C  -51 ± 1  32 ± 1
C=CC[SiH2]C.CN=C=C(F)Cl >> C/N=C/C(F)(Cl)C/C=C/[SiH2]C  -49 ± 1  37 ± 1
C=C=NSC(=N)C(=O)C(C)O >> C=C=NSC(=N)[C@@]1(O)O[C@@H]1C  16 ± 1  59 ± 1
C=C=NSC(=N)C(=O)C(C)O >> C=C=NSC(=N)C(=O)C=C.O  14 ± 1  73 ± 1
C=C=NSC(=N)C(=O)C(C)O >> C=C=NSC(=N)/C(O)=C(/C)O  0 ± 1  74 ± 1
C=C(C)[C@@H](O)C(=O)C[C@H]1CO1 >> C=C1C[C@](O)(C[C@H]2CO2)[C@@H]1O  17 ± 1  62 ± 1
C=C(C)[C@@H](O)C(=O)C[C@H]1CO1 >> C=C(C)C(O)C(=O)CC(C)=O  -28 ± 1  65 ± 2
C=C(C)[C@@H](O)C(=O)C[C@H]1CO1 >> C=C(C)[C@@H](O)/C(O)=C/[C@H]1CO1  8 ± 1  69 ± 1
C=C(C)[C@@H](O)C(=O)C[C@H]1CO1 >> C#CC.O/C=C(\O)CC1CO1  48 ± 1  72 ± 1
C=C(C)[C@@H](O)C(=O)C[C@H]1CO1 >> C=C1CO[C@@H](C[C@H]2CO2)[C@@H]1O  9 ± 1  84 ± 2
CC(=O)C(O)c1ccco1 >> CC(O)(C=O)c1ccco1  4 ± 1  48 ± 1
CC(=O)C(O)c1ccco1 >> C/C(O)=C(\O)c1ccco1  7 ± 1  72 ± 1
CC(=O)C(O)c1ccco1 >> C=C(O)C(O)c1ccco1  13 ± 1  72 ± 1
CC(=O)C(O)c1ccco1 >> CC(=O)[C@@H]1O[C@@]12CC=CO2  26 ± 1  80 ± 1
CC(=O)C(O)c1ccco1 >> CC(=O)[C@@H]1O[C@@]12C=CCO2  27 ± 1  84 ± 1
CC(=O)C(O)c1ccco1 >> CC(=O)C=O.c1ccoc1  22 ± 1  85 ± 1
CC(=O)C(O)c1ccco1 >> CC(=O)/C=C1/C=CC(O)O1  4 ± 1  91 ± 1
CC(=O)C(O)c1ccco1 >> C=C1O[C@@H]2CC=C(O2)[C@H]1O  51 ± 1  99 ± 1
CC(=O)C(O)c1ccco1 >> O=C1C[C@@H]2[CH-]C=C([OH+]2)[C@@H]1O  82 ± 1  115 ± 1
CC#CCC(=O)C(O)C#N >> C/C=C1\CC(=O)C(C#N)O1  -19 ± 1  62 ± 1
CC#CCC(=O)C(O)C#N >> Cc1ccc(C(O)C#N)o1  -27 ± 1  66 ± 1
CC#CCC(=O)C(O)C#N >> CC#CC/C(O)=C(\O)C#N  6 ± 1  68 ± 1
CC#CCC(=O)C(O)C#N >> CC#C/C=C(/O)C(O)C#N  8 ± 1  69 ± 1
CC#CCC(=O)C(O)C#N >> CC1=CCC(=O)C(C#N)O1  -24 ± 1  84 ± 1
CC#CCC(=O)C(O)C#N >> CC1=CCC(=O)C(O)=C=N1  3 ± 1  85 ± 2